Easiest reactions found, calculated (gas phase, no zero-point energy; relative to separate molecules; products apart, ions in contact; closed-shell steps only; machine-learned potential)

reaction, barrier, reaction energy (kcal/mol)
C=C=C(C)CCO>>C=CC(=C)C.C=O,42.0 ± 0.3,5.7 ± 0.3
C=C=C(C)CCO>>CC1=C(C)OCC1,56.2 ± 0.3,-27.6 ± 0.3
C=C=C(C)CCO>>C=C1OCCC1C,65.5 ± 0.4,-25.3 ± 0.3
C=C=C(C)CCO>>C=C=C(C)C=C.O,71.2 ± 0.3,9.1 ± 0.3
C=C=C(C)CCO>>C=C=C(C)C.C=O,92.6 ± 0.3,18.9 ± 0.3
C=C=C(C)CCO>>CC1=CCOCC1,103.6 ± 0.4,-23.4 ± 0.3
C#COC1=NCC=NO1>>C#COC(=O)N=C.C#N,22.3 ± 0.7,-19.8 ± 0.6
C#COC1=NCC=NO1>>C#COC1=NCC(=N)O1,47.6 ± 0.6,-38.0 ± 0.6
C#COC1=NCC=NO1>>C#COC#N.C=CN=O,73.6 ± 0.7,55.2 ± 0.6
C[C@@H]1C[C@](N)(F)O[C@H]1C>>C[C@@H]1CC(=N)O[C@H]1C.F,33.2 ± 0.6,10.6 ± 0.6
C[C@@H]1C[C@](N)(F)O[C@H]1C>>C[C@H](O)[C@H](C)CC(=N)F,56.7 ± 0.6,11.9 ± 0.7
C[C@@H]1C[C@](N)(F)O[C@H]1C>>C[C@H](F)[C@H](C)CC(N)=O,66.9 ± 0.6,-5.5 ± 0.6
C[C@@H]1C[C@](N)(F)O[C@H]1C>>C[C@@H]1C=C(F)O[C@H]1C.N,77.1 ± 0.6,30.1 ± 0.6
CC(Br)C(N)N.COc1coc(=O)s1>>CO/C(S)=C/OC(=O)N[C@@H](N)[C@@H](C)Br,23.3 ± 1.0,-12.3 ± 1.0
CC(Br)C(N)N.COc1coc(=O)s1>>CC(Br)(c1coc(=O)s1)C(N)N.CO,95.8 ± 1.0,-10.6 ± 1.0
CC(Br)C(N)N.COc1coc(=O)s1>>CO[C@@]1([C@](C)(Br)C(N)N)COC(=O)S1,98.0 ± 1.0,-22.6 ± 1.0
C=CSN(C)C(=O)C(C)C>>C/N=C(\OCC=S)C(C)C,46.0 ± 0.7,17.6 ± 0.7
C=CSN(C)C(=O)C(C)C>>C=NC(=O)C(C)C.CC=S,50.8 ± 0.7,18.7 ± 0.7
C=CSN(C)C(=O)C(C)C>>C/N=C(\O)C(C)C.C=C=S,63.2 ± 0.7,26.6 ± 0.7
C=CSN(C)C(=O)C(C)C>>CN1SCCC(C)(C)C1=O,96.1 ± 0.8,-14.9 ± 0.7
CC1=C(Cl)C1(F)S>>CC1=C(Cl)C1=S.F,35.2 ± 0.5,1.1 ± 0.5
CC1=C(Cl)C1(F)S>>C/C(=C\Cl)C(F)=S,35.9 ± 0.5,-37.2 ± 0.5
CC1=C(Cl)C1(F)S>>C/C=C(\Cl)C(F)=S,37.1 ± 0.5,-34.4 ± 0.5
CC1=C(Cl)C1(F)S>>CC1(F)C(S)=C1Cl,40.2 ± 0.5,-2.3 ± 0.5
CC1=C(Cl)C1(F)S>>CC1=C(Cl)C1=[SH+].[F-],40.5 ± 0.5,37.9 ± 0.5
CC1=C(Cl)C1(F)S>>CC1=C(S)C1(F)Cl,41.3 ± 0.6,-6.6 ± 0.5
CC1=C(Cl)C1(F)S>>CC#CC(F)(S)Cl,46.7 ± 2.1,-7.5 ± 0.5
C/C(O)=C1/CCOC1(C)N=O>>CC(=N/O)/C(CC=O)=C(\C)O,44.8 ± 0.8,-14.1 ± 0.8
C/C(O)=C1/CCOC1(C)N=O>>C=C=C1CCOC1(C)N=O.O,85.1 ± 0.8,30.2 ± 0.8
CN(C)CC(=O)NO>>CN(C)C/C(O)=N\O,49.2 ± 0.6,8.7 ± 0.6
CN(C)CC(=O)NO>>C=[N+](C)C.N=C=O.[OH-],69.7 ± 2.1,59.9 ± 2.1
CN(C)CC(=O)NO>>CN(C)/C=C(\[O-])[NH2+]O,73.6 ± 0.6,40.1 ± 0.6
CN(C)CC(=O)NO>>C=C(O)NO.C=NC,78.2 ± 0.6,38.4 ± 0.6
CN(C)CC(=O)NO>>CN(C)C.O=C=NO,87.4 ± 0.6,31.7 ± 0.6
C=C/N=C(\C)C(C)C(=C)O>>C[C@H]1[C@]2(C)N=CCC[C@]12O,47.5 ± 0.7,-4.5 ± 0.7
C=C/N=C(\C)C(C)C(=C)O>>C=C/N=C(\C)C(C)C(C)=O,61.5 ± 0.7,-9.5 ± 0.7
C=C/N=C(\C)C(C)C(=C)O>>C=C(O)[C@@H](C)[C@H]1CCC=N1,81.2 ± 0.7,-13.5 ± 0.7
C=C(O)C(C)=N.O=C1CNN1F>>CC(=N)C(C)=O.O=C1CNN1F,37.0 ± 0.8,-5.2 ± 0.8
C=C(O)C(C)=N.O=C1CNN1F>>CC(=N)C(=O)COC1CNN1F,56.6 ± 0.8,0.1 ± 0.8
NC(=O)C[C@@H]1C=CO[C@H](S)C1>>NC(=O)CC(CC=O)CC=S,32.5 ± 0.8,4.1 ± 0.8
NC(=O)C[C@@H]1C=CO[C@H](S)C1>>NC(=O)CC(/C=C\O)CC=S,45.7 ± 0.8,13.3 ± 0.8
NC(=O)C[C@@H]1C=CO[C@H](S)C1>>CC(/C=C\OC=S)CC(N)=O,81.8 ± 0.8,9.9 ± 0.8
C=N[C@@]1(C)C(=O)C[C@H]1F>>C=[NH+][C@@]1(C)C([O-])=C[C@H]1F,45.4 ± 0.6,26.8 ± 0.6
C=N[C@@]1(C)C(=O)C[C@H]1F>>C=CF.C=NC(C)=C=O,48.4 ± 0.7,30.5 ± 0.6
C=N[C@@]1(C)C(=O)C[C@H]1F>>CC1=NCC(=O)CC1F,53.1 ± 2.1,-26.8 ± 0.6
C=N[C@@]1(C)C(=O)C[C@H]1F>>C=C=O.C=N/C(C)=C\F,54.8 ± 0.6,24.0 ± 0.6
C=N[C@@]1(C)C(=O)C[C@H]1F>>C=N[C@@]1(C)C(O)=C[C@H]1F,80.4 ± 0.6,11.2 ± 0.6